[R]CC(=O)Cl with silane: computed barriers against R (gas phase, no zero-point energy; relative to separate molecules; lowest routes found; ±2 kJ/mol)

R = oxiranyl: O=C(Cl)CC1CO1.[SiH4] → O=CCC1CO1.[SiH3]Cl

barrier, kJ/mol
O=C(Cl)CC1CCC1.[SiH4] → O=CCC1CCC1.[SiH3]Cl: 148
O=C(Cl)C[N+](=O)[O-].[SiH4] → O=CC[N+](=O)[O-].[SiH3]Cl: 149
CC#CCC(=O)Cl.[SiH4] → CC#CCC=O.[SiH3]Cl: 149
CP(C)CC(=O)Cl.[SiH4] → CP(C)CC=O.[SiH3]Cl: 150
O=C(Cl)CC1CO1.[SiH4] → O=CCC1CO1.[SiH3]Cl: 151
C=C(C)CC(=O)Cl.[SiH4] → C=C(C)CC=O.[SiH3]Cl: 151
C=CCCC(=O)Cl.[SiH4] → C=CCCC=O.[SiH3]Cl: 152
O=C(Cl)C[SiH3].[SiH4] → O=CC[SiH3].[SiH3]Cl: 152
CC(=O)Cl.[SiH4] → CC=O.[SiH3]Cl: 152
O=C(Cl)COC(F)(F)F.[SiH4] → O=CCOC(F)(F)F.[SiH3]Cl: 154
N#CCCC(=O)Cl.[SiH4] → N#CCCC=O.[SiH3]Cl: 154
CN(C)CC(=O)Cl.[SiH4] → CN(C)CC=O.[SiH3]Cl: 154
O=C(Cl)CBr.[SiH4] → O=CCBr.[SiH3]Cl: 155
O=C(Cl)CCF.[SiH4] → O=CCCF.[SiH3]Cl: 155
O=C(O)CC(=O)Cl.[SiH4] → O=CCC(=O)O.[SiH3]Cl: 158
O=C(O)CCC(=O)Cl.[SiH4] → O=CCCC(=O)O.[SiH3]Cl: 162
CS(=O)(=O)CC(=O)Cl.[SiH4] → CS(=O)(=O)CC=O.[SiH3]Cl: 162
O=C(Cl)CC(F)F.[SiH4] → O=CCC(F)F.[SiH3]Cl: 169